Isomers by computed energy, eV (gas phase, electronic energies; best shapes found; ±0.02 eV)

| isomer | energy |
|---|---|
| FC1CC(F)(F)OCO1 | 0.00 |
| O=CCCOC(F)(F)F | 0.18 |
| C=COCOC(F)(F)F | 0.85 |

| isomer | energy |
|---|---|
| CO/C(C=O)=C(/C)C(C)C | 0.00 |
| C=C(/C(=C\O)OC)C(C)C | 0.41 |
| CO/C(=C/O)[C@@]1(C)C[C@@H]1C | 0.68 |
| C=[O+][C-](CO)C(=C)C(C)C | 2.28 |

| isomer | energy |
|---|---|
| N[SiH2]NC(=O)CO | 0.00 |
| CC(=O)N(N)[SiH2]O | 0.42 |
| NN([SiH3])C(=O)CO | 2.43 |
| N/N=C(\CO)O[SiH3] | 2.58 |
| NN/C(=C/O)O[SiH3] | 3.05 |
| NN([SiH3])/C(O)=C\O | 3.62 |

| isomer | energy |
|---|---|
| CSC1=NCCO[Si]1(C)N | 0.00 |
| CN[SiH]1OCCN=C1SC | 0.93 |
| CSC1=NCCON[SiH]1C | 3.70 |
| C=C/N=C(/SC)[SiH](C)NO | 4.05 |

| isomer | energy |
|---|---|
| N/C(O)=C(\C=O)C(F)=S | 0.00 |
| N=C(O)/C(=C/O)C(F)=S | 0.82 |
| O=C1NC(O)/C1=C(\F)S | 1.34 |
| OC1=C(C(F)=S)C(O)N1 | 1.56 |

| isomer | energy |
|---|---|
| FC(=C=CBr)OC=S | 0.00 |
| FC(Br)=C=C1OCS1 | 0.28 |
| FC1(C#CBr)OCS1 | 0.37 |
| FC1=C=C(Br)OCS1 | 0.45 |